Calculated relative energies of isomers, eV (gas phase, electronic energies; best shapes found; machine-learned potential)

CN(Br)C(F)=C=C=O < CN(Br)C(=O)C#CF < CO/C(C#CF)=N/Br
0.00, 0.75 ± 0.02, 1.21 ± 0.02

---

O/N=C/S < [O-]/[NH+]=C/S < O=NCS < ON1CS1 < O=[NH+]C[S-]
0.00, 0.51 ± 0.01, 0.70 ± 0.01, 0.93 ± 0.01, 1.38 ± 0.02

---

O=Cc1ccon1 ≈ O=CC=C=NC=O < O=CC1=C=CON1
0.00, 0.00, 2.61 ± 0.02

---

N=C(F)/C(Cl)=C(/O)C(N)=S < NC1SN=C(F)C(Cl)=C1O < NC1=C(O)C(Cl)=C(F)NS1
0.00, 0.46 ± 0.03, 1.00 ± 0.03

---

CC([SiH3])/N=C(\F)CO < C[C@H]1[SiH2]N1[C@@H](F)CO < CC([SiH3])N/C(F)=C/O
0.00, 0.28 ± 0.02, 0.59 ± 0.02

---

CC(=O)NN(C)C=O < C/N=C/OCOC=N < CN(C=O)/N=C/CO < CN(C=O)NCC=O < CN(C=O)NC1CO1
0.00, 0.81 ± 0.02, 0.85 ± 0.02, 0.98 ± 0.02, 1.73 ± 0.02